Calculated start, saddle point and product (gas phase, electronic energies; machine-learned potential, ±3 kJ/mol)

CSCC(C=O)NC(C)=O → CSC[C@@H]1N=C(C)O[C@@H]1O

Start (Å)
C 2.003 0.027 0.121
C 0.816 0.983 -0.085
C 1.260 2.037 -1.078
O 0.773 2.168 -2.173
S 2.026 -0.917 1.654
C 0.678 -2.080 1.387
N -0.375 0.341 -0.580
C -1.516 0.288 0.174
C -2.756 -0.096 -0.593
O -1.518 0.510 1.370
H 2.073 -0.651 -0.730
H 2.928 0.606 0.156
H 0.583 1.463 0.869
H 2.106 2.667 -0.753
H 0.754 -2.521 0.396
H 0.805 -2.864 2.129
H -0.288 -1.607 1.527
H -0.491 0.390 -1.581
H -2.545 -0.876 -1.322
H -3.512 -0.435 0.106
H -3.136 0.775 -1.129

Saddle point (Å), 194 kJ/mol above the start
C 2.018 -0.158 0.105
C 0.750 0.675 0.300
C 0.811 1.924 -0.532
O 0.553 1.702 -1.743
S 2.255 -1.445 1.343
C 0.935 -2.596 0.919
N -0.420 0.016 -0.309
C -1.446 0.889 -0.115
C -2.835 0.413 -0.404
O -1.228 2.071 0.236
H 2.026 -0.593 -0.895
H 2.904 0.472 0.203
H 0.605 0.914 1.351
H 1.227 2.884 -0.245
H 1.041 -2.935 -0.109
H 1.053 -3.443 1.591
H -0.040 -2.143 1.053
H -0.004 0.691 -1.522
H -2.811 -0.431 -1.086
H -3.288 0.081 0.531
H -3.436 1.224 -0.806

Product (Å), 15 kJ/mol from the start
C 1.845 -0.173 -0.024
C 0.640 0.572 0.523
C 0.388 1.945 -0.136
O 0.924 2.116 -1.406
S 2.386 -1.574 0.975
C 1.137 -2.807 0.567
N -0.624 -0.153 0.332
C -1.478 0.721 -0.019
C -2.924 0.509 -0.263
O -1.046 2.006 -0.187
H 1.661 -0.520 -1.043
H 2.701 0.501 -0.057
H 0.782 0.715 1.596
H 0.735 2.789 0.451
H 1.131 -2.997 -0.505
H 1.430 -3.716 1.087
H 0.152 -2.488 0.891
H 0.680 1.363 -1.952
H -3.169 -0.537 -0.114
H -3.503 1.124 0.424
H -3.179 0.814 -1.276

Changing bonds at start, saddle and product (Å; atoms numbered as listed): N7–H18 1.01, 1.45, 3.04; C3–O10 4.00, 2.18, 1.44; O4–H18 2.26, 1.18, 0.96


C#CCCC(C=O)C=O → C=C(C=O)C=O.C=C=C

Start (Å)
C -0.650 -0.769 -0.161
C 0.744 -0.373 0.284
C 1.803 -1.397 -0.067
O 1.591 -2.395 -0.707
C -1.629 0.409 -0.156
C -1.197 1.488 -1.044
C -0.802 2.356 -1.781
C 0.857 -0.057 1.759
O -0.062 -0.126 2.537
H -0.586 -1.194 -1.161
H -1.029 -1.548 0.501
H 1.066 0.546 -0.231
H 2.821 -1.171 0.302
H -1.741 0.795 0.856
H -2.611 0.059 -0.474
H -0.479 3.130 -2.433
H 1.862 0.248 2.103

Saddle point (Å), 191 kJ/mol above the start
C -0.644 -0.961 0.132
C 0.657 -0.570 0.594
C 1.862 -0.880 -0.159
O 1.887 -1.453 -1.236
C -1.764 0.272 -0.096
C -1.290 1.158 -1.083
C -0.220 1.526 -1.723
C 0.796 0.074 1.884
O -0.154 0.369 2.597
H -0.594 -1.535 -0.787
H -1.195 -1.481 0.916
H 0.649 0.863 -1.629
H 2.805 -0.590 0.337
H -1.860 0.741 0.881
H -2.675 -0.254 -0.373
H -0.128 2.413 -2.330
H 1.825 0.308 2.204

Product (Å), 78 kJ/mol from the start
C -0.050 -2.177 0.529
C 0.742 -1.099 0.540
C 1.855 -0.952 -0.432
O 2.075 -1.732 -1.329
C -2.219 1.280 -0.070
C -1.133 1.495 -0.760
C -0.035 1.705 -1.440
C 0.546 -0.015 1.533
O -0.368 0.017 2.326
H 0.113 -2.959 -0.199
H -0.849 -2.271 1.250
H 0.347 0.956 -2.123
H 2.495 -0.065 -0.292
H -2.167 0.846 0.921
H -3.189 1.537 -0.473
H 0.493 2.646 -1.368
H 1.300 0.789 1.518

Changing bonds at start, saddle and product (Å; atoms numbered as listed): C1–C5 1.53, 1.68, 4.13; C2–H12 1.10, 2.64, 3.39; C7–H12 3.03, 1.10, 1.08